Addition, calculated (gas phase, electronic energies; relative to separate molecules; closed-shell steps only)

reaction energy, barrier in kJ/mol
CC(=O)O.N=CF → CC(=O)OC(N)F: -62 ± 2, 66 ± 2
CC#C/C=N/Br.CN=C=CBr → C/C=C(\C=N\Br)N(C)C#CBr: -62 ± 3, 179 ± 3
C=CN(C)C.N=C[SiH3] → CC(NC=[SiH2])N(C)C: -12 ± 2, 141 ± 2
C#N.N=CCF → N=C/N=C/CF: -37 ± 2, 221 ± 2
C[Si](C)(C)C=N.Nc1ccccc1 → C[Si](C)(C)[C@H](N)[C@@H]1C=CC=CC1=N: 26 ± 4, 135 ± 4
N=CC=O.[SiH4] → O=CCN[SiH3]: -162 ± 2, 201 ± 2
Cl.N=Cc1ccc(C(F)(F)F)cc1 → N=CC1(Cl)C=CC(C(F)(F)F)=CC1: 74 ± 4, 210 ± 4
Cl.N=CCCl → NC(Cl)CCl: -78 ± 1, 36 ± 2
CS(=O)(=O)C=N.NN → CS(=O)(O)(C=N)NN: 163 ± 2, 207 ± 2
C=N.S → CNS: -32 ± 1, 254 ± 8
C#[N+][O-].N=Cc1ccco1 → N=Cc1cc(/C=N\O)co1: -153 ± 3, 104 ± 3
C=NN(N)O.F/C(S)=C(\S)Br → NN(O)NCC(F)(S)C(=S)Br: -102 ± 3, 54 ± 3
COC=N.Nc1ccccc1 → CO/C=N\C1C=CC(N)=CC1: 88 ± 3, 329 ± 9
N=Cc1ccc(C(F)(F)F)cc1.[SiH4] → N=CC1=CC([SiH3])C(C(F)(F)F)=CC1: 2 ± 4, 200 ± 4
N=CN.Nc1ccccc1 → N=CNC1CC=CC=C1N: 39 ± 3, 250 ± 3
F.N=CC1CC1 → NC(F)C1CC1: -64 ± 2, 117 ± 2
C1=CCC=C1.N=CC(N)=O → NC(=O)CNC1C=CC=C1: -44 ± 3, 181 ± 3
N=CC=O.O=CO → O=C(O)N/C=C\O: -121 ± 2, 216 ± 3
CS.N=CS → CSC(N)S: -69 ± 1, 122 ± 1
C=CC(=C)C.CSC=N → C/C=C(/C)CCSC=N: -86 ± 3, 243 ± 9
N=CCl.c1ccoc1 → Cl/C=N/C1C=COC1: 3 ± 2, 238 ± 2
N=CC1CC1.c1ccoc1 → N=C(C1C=COC1)C1CC1: -38 ± 3, 314 ± 9
C=CC=C.CC(=O)OC=N → C=CCCOC(=C)OC=N: 54 ± 3, 219 ± 3
COCC=N.CS → COCC(N)SC: -88 ± 2, 113 ± 2
N=CCc1ccccc1.O → N=CCC1(O)C=CC=CC1: 83 ± 3, 294 ± 3